Lowest calculated barriers found (electronic energies, gas phase; reactants and products apart; closed-shell steps only; from a machine-learned potential)

reactant: C=[O+][O-].N=CCS
product: SCC1NCOO1
reaction energy: -60.8 ± 0.5 kcal/mol
barrier: -7.2 ± 0.5 kcal/mol

reactant: C=[O+][O-].N=CCS
product: OOC/N=C/CS
reaction energy: -51.3 ± 0.5 kcal/mol
barrier: -0.2 ± 0.5 kcal/mol

reactant: C=[O+][O-].N=CCS
product: SCC1COON1
reaction energy: -35.4 ± 0.5 kcal/mol
barrier: 9.1 ± 0.5 kcal/mol

reactant: C=[O+][O-].N=CCS
product: C=O.N=CCSO
reaction energy: -83.1 ± 0.5 kcal/mol
barrier: 14.7 ± 0.5 kcal/mol

reactant: C=[O+][O-].N=CCS
product: N=C(CS)COO
reaction energy: -55.3 ± 0.5 kcal/mol
barrier: 15.9 ± 0.5 kcal/mol

reactant: C=[O+][O-].N=CCS
product: OOC/N=C\CS
reaction energy: -47.4 ± 0.5 kcal/mol
barrier: 20.1 ± 0.5 kcal/mol

reactant: C=[O+][O-].N=CCS
product: C=O.N=CC[SH]=O
reaction energy: -67.3 ± 0.5 kcal/mol
barrier: 41.5 ± 2.3 kcal/mol


reactant: CC(=N)C(F)(F)F
product: C=C(N)C(F)(F)F
reaction energy: 2.9 ± 0.5 kcal/mol
barrier: 71.2 ± 0.5 kcal/mol

reactant: CC(=N)C(F)(F)F
product: CC1(F)NC1(F)F
reaction energy: 26.3 ± 0.5 kcal/mol
barrier: 85.7 ± 0.5 kcal/mol

reactant: CC(=N)C(F)(F)F
product: C.N#CC(F)(F)F
reaction energy: 18.1 ± 0.5 kcal/mol
barrier: 106.5 ± 0.5 kcal/mol


reactant: CN1CNCC(N)P1C
product: C=NCC(N)P(C)NC
reaction energy: 12.4 ± 0.6 kcal/mol
barrier: 63.6 ± 0.6 kcal/mol

reactant: CN1CNCC(N)P1C
product: [CH]NCC(N)P(C)NC
reaction energy: 47.4 ± 0.7 kcal/mol
barrier: 70.3 ± 0.6 kcal/mol

reactant: CN1CNCC(N)P1C
product: CNCN(C)P(C)C=N
reaction energy: 17.9 ± 0.7 kcal/mol
barrier: 105.4 ± 0.6 kcal/mol